Loss of hydrogen, calculated (electronic energies, gas phase; products apart, ions in contact; closed-shell steps only; machine-learned potential)

(barrier, reaction energy; kJ/mol)
B/C=C(\CC)OC | COC1=CBCC1.[H][H] | 148 ± 2 | 29 ± 2
[OH2+]CC1CO1 | [H][H].[OH+]=CC1CO1 | 265 ± 1 | 85 ± 1
C=CC[OH2+] | C=CC=[OH+].[H][H] | 267 ± 1 | 68 ± 1
OB(O)C[OH2+] | OB(O)C=[OH+].[H][H] | 275 ± 2 | 135 ± 2
COCC[OH2+] | COCC=[OH+].[H][H] | 283 ± 1 | 115 ± 1
[OH2+]CCF | OC[CH+]F.[H][H] | 330 ± 1 | 232 ± 1